Loss of methanol: 15 computed examples (electronic energies, gas phase; products apart; closed-shell steps only; from a machine-learned potential)

reaction energy in kcal/mol
- CCC(O)(CCCO)OC → CCC(=O)CCCO.CO: +8.7 ± 0.4
- COC(C)(C)O → C=C(C)O.CO: +22.0 ± 0.2
- C#CCCC(O)OC → C#CCCC=O.CO: +15.0 ± 0.3
- COC(O)CC(C)C → CC(C)CC=O.CO: +14.0 ± 0.3
- COC(O)(Cl)COC(F)(F)F → CO.O=C(Cl)COC(F)(F)F: +11.2 ± 0.8
- COC(O)(CCO)CC(F)(F)F → CO.O=C(CCO)CC(F)(F)F: +8.7 ± 0.8
- CCC(O)(CCN)OC → C/C=C(/O)CCN.CO: +22.3 ± 0.6
- COC(O)(CCC#N)N(C)C → CN(C)C(=O)CCC#N.CO: -2.8 ± 0.8
- COC(O)(CC1CCC1)OC(F)(F)F → CO.O=C(CC1CCC1)OC(F)(F)F: +3.5 ± 1.0
- COC(O)CCO → CO.O=CCCO: +14.6 ± 0.3
- COC(C)(O)C(C)=O → CC(=O)C(C)=O.CO: +13.7 ± 0.3
- COC(O)(Cc1cccs1)C(C)=O → CC(=O)C(=O)Cc1cccs1.CO: +15.3 ± 0.9
- CO[C@@](O)(C[Si](C)(C)C)[C@@H]1CO1 → CO.C[Si](C)(C)CC(=O)C1CO1: +11.6 ± 0.8
- COC(C)(O)CCO → C=C(O)CCO.CO: +21.8 ± 0.3
- COC(O)(F)Cc1ccco1 → CO.O=C(F)Cc1ccco1: +11.0 ± 0.8